Loss of ammonia, calculated barrier and reaction energy (gas phase, electronic energies; products apart; closed-shell steps only; ±0.6 kcal/mol)

barrier, reaction energy in kcal/mol
- C[C@@H]1C[C@H](SN)O[C@H]1C → C[C@@H]1CC(=S)O[C@H]1C.N: 60.7, -5.8
- CCC(N)CC(C)=C=N → C/C=C/CC(C)=C=N.N: 73.3, 14.8
- C=CC#COC(=N)N → C=CC#COC#N.N: 72.3, 37.1
- C=CC(C)(N)SC → C=CC(=C)SC.N: 76.8, 14.3
- BCCB(O)CNN → BCCB(O)C=N.N: 60.4, -8.0
- NCOC(N)(O)[SiH2]S → N.NCOC(=O)[SiH2]S: 37.1, -4.6
- CC(N)/C=C\CNN → C=C/C=C\CNN.N: 73.8, 14.1
- C=C=C1N(CO)NC1(N)S → C=C=C1C(S)=NN1CO.N: 58.2, 10.4
- C/C=C/C(N)(N)NC(C)=O → C/C=C/C(=N)NC(C)=O.N: 51.7, 7.6
- BC[C@@H](OC)[C@@H](N)CC → BCC(/C=C\C)OC.N: 75.5, 15.6